Calculated relative energies of isomers, eV (gas phase, no zero-point energy; best shapes found; ±0.03 eV)

isomer,energy
C/C=C(\CO)NC(C)=S,0.00
C/C=C(CO)/C(C)=[NH+]/[S-],0.79
C/C=C(\CO)C1(C)NS1,1.16
CC[C@]1([C@]2(C)NS2)CO1,1.45

isomer,energy
F[C@H]1C[C@@H]2CC[C@H]1[C@@H]2Cl,0.00
C[C@H](F)[C@H]1CC=C[C@H]1Cl,0.36
CC[C@@H]1[C@@H](F)C=C[C@H]1Cl,0.45